Computed activation energies (gas phase, electronic energies; relative to separate molecules; from a machine-learned potential, ±0.6 kcal/mol)

CC(=[C:1]=O)[O:2][C:3]1(O)C=[C:4](C)C1 → CC([C:1](=O)[C:4]1(C)C=[C:3](O)C1)=[O:2] ([3,3] sigmatropic shift): broken O2–C3; formed C1–C4; Ea = 28.2 kcal/mol

CC1=C[C:3]([O:2]C(C)=[C:1]=O)([OH:4])C1 → CC([CH:1]=O)=[O:2].CC1=C[C:3](=[O:4])C1 (fragmentation): broken O2–C3, O4–H5; formed C1–H5; Ea = 35.0 kcal/mol

CC1=CC(OC(C)=[C:1]=[O:2])([OH:3])C1 → CC1=CC2(C1)OC(C)=[C:1]([OH:2])[O:3]2 (rearrangement): broken O3–H4; formed C1–O3, O2–H4; Ea = 42.4 kcal/mol

CC(=C=O)O[C:1]1([OH:2])CC(C)=[CH:3]1 → CC(=C=O)O[C:1](CC(C)=[CH2:3])=[O:2] (rearrangement): broken C1–C3, O2–H4; formed C3–H4; Ea = 60.1 kcal/mol

CC1=C[C:3](O)([O:2]C(C)=[C:1]=O)[CH2:4]1 → CC([CH:1]=O)=[O:2].CC1=[CH:4][C:3](O)=C1 (fragmentation): broken O2–C3, C4–H5; formed C1–H5; Ea = 60.6 kcal/mol

---

C=NC1[CH:1]=[CH:2]1.N#C/[C:3](F)=C/[SH:4] → C=N[C@@H]1[CH2:1][C@H:2]1[C@:3](F)(C#N)C=[S:4] (addition): broken S4–H5; formed C1–H5, C2–C3; Ea = 17.4 kcal/mol

---

CN[SiH:3](C)C.[O-]/C=[C:1]1\O[CH:2]=[S+]1 → CN[Si:3](C)(C)[C@@H:2]1O[C@@H:1](C=O)S1 (addition): broken Si3–H4; formed C1–H4, C2–Si3; Ea = 18.8 kcal/mol

CN[SiH:3](C)C.[O-]/C=[C:1]1\OC=[S+:2]1 → CN[Si:3](C)(C)[CH:1](C=O)OC=[S:2] (two become one): broken C1–S2, Si3–H4; formed C1–Si3, C1–H4; Ea = 27.0 kcal/mol

C1=[S+:4]/[C:2](=[CH:1]/[O-:3])O1.C[SiH](C)[NH:5]C → C[SiH](C)[N:5](C)[C@@H:1]1[C@@H:2](OC=[S:4])[O:3]1 (two become one): broken C2–S4, N5–H6; formed C1–N5, C2–O3, C2–H6; Ea = 47.3 kcal/mol